Isomers, calculated energies in kcal/mol (electronic energies, gas phase; best shapes found)

| isomer | energy |
|---|---|
| C1=N[C@@H]2CNC[C@H]1C2 | 0.0 |
| C=NCC1CCC=N1 | 9.9 ± 0.6 |
| C=NCC1CC=NC1 | 12.0 ± 0.6 |
| C=NCC1C=NCC1 | 12.6 ± 0.6 |
| C=NCC1CC=CN1 | 15.8 ± 0.6 |

| isomer | energy |
|---|---|
| CC(C)/N=C(/Br)C(C)O | 0.0 |
| CC(C)N1[C@@H](C)[C@@]1(O)Br | 13.7 ± 0.6 |
| C/C=C(\Br)N(O)C(C)C | 36.8 ± 0.6 |

| isomer | energy |
|---|---|
| BN1CO[C@@](C)(N)[C@]1(S)N=O | 0.0 |
| BN(CO)C(S)(N=O)C(C)=N | 13.7 ± 0.8 |
| CC(=N)C1(N=O)[SH+][BH2-]N1CO | 36.5 ± 0.8 |

| isomer | energy |
|---|---|
| CC1(N)NC(=O)C=C1CO | 0.0 |
| C=C1COC(=O)NC1(C)N | 0.9 ± 0.7 |
| CC1=NC(=O)CC1(N)CO | 5.5 ± 0.7 |
| C=C(CO)C(C)(N)N=C=O | 17.1 ± 0.7 |
| C=C(CO)C1(C)NC(=O)N1 | 19.1 ± 0.7 |

| isomer | energy |
|---|---|
| C=C(C)C(=O)[C@H]1C[C@@H]1C#N | 0.0 |
| C=CC(=C=N)C(=O)C(=C)C | 18.2 ± 0.7 |
| C=C(C)C(=O)[C@@]12C[C@@H]1C2=N | 39.2 ± 0.7 |

| isomer | energy |
|---|---|
| O=C=NS/C=C\Cl | 0.0 |
| [O-]C1=N[S+]=CC1Cl | 11.1 ± 2.1 |
| O=CSN=C=CCl | 25.6 ± 2.1 |
| Cl/C=C1\N=S=CO1 | 34.1 ± 2.1 |
| Cl[C@@H]1C2=NS[C@H]1O2 | 89.3 ± 2.1 |

| isomer | energy |
|---|---|
| C/C=N/C=C\O | 0.0 |
| CC/N=C\C=O | 6.8 ± 0.4 |
| C=CN/C=C\O | 9.5 ± 0.4 |
| C/C=[NH+]/C=C\[O-] | 13.0 ± 0.4 |
| C=C/N=C\CO | 14.8 ± 0.4 |
| C[C@@H]1N=C[C@@H]1O | 15.7 ± 0.4 |

| isomer | energy |
|---|---|
| C[C@@]12CC[C@@](F)(OC1)P2 | 0.0 |
| C[C@@]12CO[C@@H](F)[C@@H](C1)P2 | 5.1 ± 0.6 |
| CC1(P)CC=C(F)OC1 | 8.5 ± 0.6 |
| C=CC(F)OCC(C)=P | 28.8 ± 0.6 |

| isomer | energy |
|---|---|
| C=NOC(C)C(=O)CC | 0.0 |
| C/C=C(\CC)OCN=O | 29.5 ± 0.6 |
| [CH]NOC(C)C(=O)CC | 40.3 ± 0.6 |

| isomer | energy |
|---|---|
| CSC(=S)CN | 0.0 |
| CS/C(S)=C\N | 4.2 ± 0.4 |
| CS[C@@H]1S[C@@H]1N | 6.9 ± 0.4 |
| C[NH2+]CC(=S)[S-] | 14.4 ± 0.4 |
| C=C(SC)SN | 15.3 ± 0.4 |
| [CH2-][S+]1SC1CN | 39.2 ± 0.5 |